Ring closure (ring of 4), calculated reaction energy and barrier (gas phase, no zero-point energy; closed-shell steps only)

reaction energy, barrier in kJ/mol
C=C=C(/C=C/N)C(F)Cl | C=C1C([C@@H](F)Cl)=C[C@H]1N | 3 ± 3 | 126 ± 3
O=NC1=CNCC1=O | O=C1CNC2ON=C12 | 116 ± 2 | 132 ± 2
C/C(C=N)=C\F | CC1=CNC1F | 75 ± 2 | 183 ± 2
BOCC(=C)C=C | BOCC1=CCC1 | 41 ± 2 | 201 ± 2
C=C(C#C[SiH3])/N=C\Cl | [SiH3]C#CC1=NC(Cl)C1 | 21 ± 2 | 203 ± 3
C=CC1=CCCC1CC | CC[C@@H]1CC[C@@H]2CC=C12 | 94 ± 2 | 209 ± 2
C=CC1=CCCC1O | O[C@@H]1CC[C@H]2CC=C21 | 102 ± 1 | 218 ± 1
O=[N+]([O-])C1=CCCC1F | [O-][N+]1=C2[C@@H](F)CC[C@H]2O1 | 137 ± 3 | 222 ± 3
N#CC/C=[O+]\[O-] | [O-]OC1CC#[N+]1 | 261 ± 9 | 265 ± 9
C=C1C(=O)CCC1(C)C | CC1(C)CCC2=C1CO2 | 199 ± 2 | 296 ± 2